Calculated barriers (gas phase, no zero-point energy; relative to separate molecules; closed-shell steps only)

Start: CP1CC1(N)O.NC1NC[SiH2]1
- CP(C[C-]([NH3+])O)N1C[SiH2]C1N: barrier 43 ± 1 kcal/mol

Start: CBN(Br)C(=S)CCC
- CCCC(=S)NB(C)Br: barrier 56 ± 1 kcal/mol
- CBN(Br)/C(S)=C\CC: barrier 60 ± 1 kcal/mol  ([1,3] hydrogen shift)

Start: C[C@@H]1C[C@H](O)SCO1
- CC(CC=O)OCS: barrier 52 ± 1 kcal/mol
- CC(CC=S)OCO: barrier 60 ± 1 kcal/mol
- CC(/C=C/O)OCS: barrier 69 ± 1 kcal/mol
- C=CCC(O)SCO: barrier 69 ± 1 kcal/mol
- CC1C=CSCO1.O: barrier 71 ± 1 kcal/mol  (loss of water)
- C/C=C/C(O)SCO: barrier 77 ± 1 kcal/mol
- CC(C)OCSC=O: barrier 89 ± 1 kcal/mol

Start: CCCN/C(N)=C/O
- CCC/N=C(\N)CO: barrier 52 ± 1 kcal/mol  ([1,3] hydrogen shift)
- C=CC.N=C(N)CO: barrier 53 ± 1 kcal/mol  (loss of propene)
- CCC[NH2+]/C([NH-])=C/O: barrier 53 ± 1 kcal/mol  ([1,3] hydrogen shift)
- CCC[N-]/C([NH3+])=C/O: barrier 54 ± 1 kcal/mol  ([1,3] hydrogen shift)

Start: C=NC#CC=O.N=NOC(=N)N
- N#N.NC(=O)NCN=C=C=CO: barrier -5 ± 1 kcal/mol
- C=N[C]/C(=C/O)NC(=N)ON=N: barrier 9 ± 1 kcal/mol  (addition)

Start: OCN(O)[C@@H](Cl)[C@@H]1CCS1
- OCN(O)/C(Cl)=C/CCS: barrier 56 ± 2 kcal/mol
- C=CC(Cl)N(O)CO.C=S: barrier 59 ± 2 kcal/mol  (retro-[2+2] cycloaddition)

Start: CC1=C(OC(C)C(C)C)C1
- C=CC(C)C.CC1CC1=O: barrier 46 ± 1 kcal/mol
- CC1CC1=O.CC=C(C)C: barrier 47 ± 1 kcal/mol
- C=C=C(C)OC(C)C(C)C: barrier 60 ± 1 kcal/mol

Start: C#CNCO.N/C(=C/P)CF
- NC(C=C=NCO)(CF)CP: barrier 32 ± 1 kcal/mol  (addition)
- N=C(CF)C(P)/C=C/NCO: barrier 32 ± 1 kcal/mol  (addition)